Dissociation, calculated (gas phase, electronic energies; products in contact; closed-shell steps only)

barrier, reaction energy in kJ/mol
- CC(F)(S)SCF → CC(F)=[SH+].FC[S-]: 302 ± 9, +299 ± 9
- N[C@H](Br)CN1CO[C@H](F)C1 → [Br-].[NH2+]=CCN1COC(F)C1: 127 ± 3, +52 ± 3
- CC1=CCCNC1Br → CC1=CCC[NH+]=C1.[Br-]: 62 ± 2, +28 ± 2
- [O-]C(F)C(F)F → O=CC(F)F.[F-]: 78 ± 2, +59 ± 2